[1,3] shift of a group, calculated barrier and reaction energy (gas phase, electronic energies; closed-shell steps only)

barrier, reaction energy in kJ/mol
O=C=NC1C=C1O>>O=C1C=C(O)C=N1  155 ± 2  -150 ± 2
C=CC1(CC)C=C1C>>CCC1=CCC=C1C  246 ± 1  -222 ± 1
C=CSC(C)OC>>COC(C)CC=S  249 ± 2  -4 ± 2
O=C1CC(CCO)C(=O)N1>>N=C1OC(=O)CC1CCO  382 ± 3  +81 ± 3
NCC1CC(=O)NC1=O>>N=C1OC(=O)CC1CN  382 ± 3  +77 ± 3